Calculated reactions (gas phase, no zero-point energy; relative to separate molecules; closed-shell steps only)

reactant: CS[C@]1(F)[C@@H:1]2C[C@H:2](F)[C@H:3]12
product: CSC1(F)[CH2:1]C[C:2](F)=[CH:3]1
bonds: broken C1–C3, C2–H4; formed C1–H4
barrier: 64 ± 2 kcal/mol

* * *

reactant: C1OC(=[CH2:3])[NH:4]O1.N/[CH:1]=[C:2](\N)Br
product: N[C@@H:1]([C@H:2](N)Br)[CH2:3]C1=[N:4]OCO1
bonds: broken N4–H5; formed C1–C3, C2–H5
barrier: 22 ± 1 kcal/mol

reactant: C1ON[C:4](=[CH2:3])O1.N/[CH:1]=C(/Br)[NH2:2]
product: N[C@@H:1](C(Br)=[NH:2])[C@:4]1([CH3:3])NOCO1
bonds: broken N2–H5; formed C1–C4, H5–C3
barrier: 31 ± 1 kcal/mol

reactant: C1ONC(=[CH2:2])O1.N/C(Br)=C\[NH2:1]
product: C1O[NH+]=C([CH3:2])O1.N/C(Br)=C\[NH-:1]
bonds: broken N1–H3; formed H3–C2
barrier: 49 ± 2 kcal/mol

* * *

reactant: C/C(=N\O)C([NH2:1])=[O:2]
product: C/C(=N\O)C(=[NH:1])[OH:2]
bonds: broken N1–H3; formed O2–H3
barrier: 48 ± 1 kcal/mol

reactant: C/C(C(N)=O)=[N:1]\[OH:2]
product: C/C(=C(/N)[O-])[NH+:1]=[O:2]
bonds: broken O2–H3; formed N1–H3
barrier: 58 ± 1 kcal/mol

reactant: C/C(=N\[OH:1])C(N)=[O:2]
product: C/C(N=[O:1])=C(/N)[OH:2]
bonds: broken O1–H3; formed O2–H3
barrier: 87 ± 1 kcal/mol